Calculated relative energies of isomers, kcal/mol (electronic energies, gas phase; best shapes found; from a machine-learned potential, ±0.8 kcal/mol)

| isomer | energy |
|---|---|
| C[C@@H]1S[C@H](NN)OC(=S)N1O | 0.0 |
| CC(S)N(O)C(=S)O/C=N/N | 6.8 |
| C=CSC(NN)O/C(S)=N/O | 23.4 |
| CC1SC(NN)OC(=S)[NH+]1[O-] | 29.6 |